Computed reactions, easiest found (electronic energies, gas phase; products apart; from a machine-learned potential)

**Cc1nsc(F)c(C)[nH][nH]1**
  CC(=N)N1SC1(F)C(C)=N   ΔE = -8.3 ± 0.7 kcal/mol, barrier 31.8 ± 0.8 kcal/mol  ([3,3] sigmatropic shift)
  CC1=NS[C@H](F)[C@]2(C)NN12   ΔE = 4.5 ± 0.7 kcal/mol, barrier 79.1 ± 2.2 kcal/mol
**CC1(NO)CCS1**
  C/C(CCS)=N\O   ΔE = -10.2 ± 0.5 kcal/mol, barrier 26.2 ± 0.6 kcal/mol
  C=C(CCS)NO   ΔE = 4.5 ± 0.5 kcal/mol, barrier 34.2 ± 0.5 kcal/mol
  CC1(O)CCSN1   ΔE = -40.9 ± 0.5 kcal/mol, barrier 45.9 ± 0.6 kcal/mol
  CC(=N)CCSO   ΔE = -29.8 ± 0.5 kcal/mol, barrier 54.8 ± 2.1 kcal/mol
  C=C.CC(=S)NO   ΔE = 12.4 ± 0.5 kcal/mol, barrier 62.8 ± 2.1 kcal/mol  (retro-[2+2] cycloaddition)
  CCS/C(C)=N/O   ΔE = -11.0 ± 0.5 kcal/mol, barrier 91.9 ± 0.5 kcal/mol